Computed reactions, easiest found (electronic energies, gas phase; products apart; closed-shell steps only; ±3 kJ/mol)

Start: C=NOC(=O)CC(F)(F)F
- C#N.O=C(O)CC(F)(F)F: barrier 145 kJ/mol   energy change -138 kJ/mol  (loss of hydrogen cyanide)
- C=NO/C(O)=C\C(F)(F)F: barrier 286 kJ/mol   energy change +82 kJ/mol  ([1,3] hydrogen shift)
- C=NO/C(O)=C/C(F)(F)F: barrier 292 kJ/mol   energy change +82 kJ/mol  ([1,3] hydrogen shift)
- C=NOC(=O)C=C(F)F.F: barrier 298 kJ/mol   energy change +119 kJ/mol  (loss of hydrogen fluoride)
- C=NO.O=C=CC(F)(F)F: barrier 316 kJ/mol   energy change +138 kJ/mol
- CN=O.O=C=CC(F)(F)F: barrier 329 kJ/mol   energy change +192 kJ/mol

---

Start: CC(C)/C=N/OC(=O)CCl
- CC(C)C#N.O=C(O)CCl: barrier 139 kJ/mol   energy change -147 kJ/mol
- CC(C)/C=[NH+]/[O-].O=C=CCl: barrier 220 kJ/mol   energy change +215 kJ/mol
- CC(C)=CNOC(=O)CCl: barrier 282 kJ/mol   energy change +31 kJ/mol  ([1,3] hydrogen shift)
- CC(C)/C=N/O/C(O)=C\Cl: barrier 289 kJ/mol   energy change +83 kJ/mol  ([1,3] hydrogen shift)
- CC(C)/C=N/O.O=C=CCl: barrier 310 kJ/mol   energy change +164 kJ/mol

---

Start: COc1ccc(/C=N/OC(C)=O)cc1
- C=C(O)O/N=C/c1ccc(OC)cc1: barrier 306 kJ/mol   energy change +94 kJ/mol  ([1,3] hydrogen shift)
- C=O.CC(=O)O/N=C/c1ccccc1: barrier 448 kJ/mol   energy change +58 kJ/mol  (loss of formaldehyde)